Computed reactions and their energies (gas phase, no zero-point energy; reactants and products apart; closed-shell steps only)

CO[C@@H](C)[C@@H](C)[C:1](O)([OH:2])[O:3]C → CO[C@@H](C)[C@@H](C)[C:1](O)=[O:2].C[OH:3] (loss of methanol): broken C1-O3, O2-H4; formed O3-H4; reaction energy 2.4 ± 0.4 kcal/mol

CO[C@@H](C)[C@@H](C)[C:1](OC)([OH:2])[OH:3] → CO[C@@H](C)[C@@H](C)[C:1](OC)=[O:2].[OH2:3] (loss of water): broken C1-O3, O2-H4; formed O3-H4; reaction energy -1.9 ± 0.4 kcal/mol

CO[C@@H](C)[C@@H:1](C)[C:2](O)(OC)[OH:3] → COC(C)[CH2:1]C.CO[C:2](O)=[O:3] (fragmentation): broken C1-C2, O3-H4; formed C1-H4; reaction energy -3.6 ± 0.4 kcal/mol

C1C[P:2]([CH3:1])[CH2:4]C1=[S:3] → C(C[P:2]=[CH2:1])C([SH:3])=[CH2:4] (rearrangement): broken C1-H5, P2-C4; formed S3-H5; reaction energy 29.2 ± 0.5 kcal/mol

CP1CC(=[S:2])[CH2:1]C1 → CP1CC([SH:2])=[CH:1]C1 ([1,3] hydrogen shift): broken C1-H3; formed S2-H3; reaction energy 0.9 ± 0.5 kcal/mol

CP1CCC(=[S:1])[CH2:2]1 → CP1CCC([SH:1])=[CH:2]1 ([1,3] hydrogen shift): broken C2-H3; formed S1-H3; reaction energy 1.3 ± 0.5 kcal/mol

CC=C=C(F)[OH:1].Cc1o[cH:2][cH:3]c1F → CC=C=C(F)[O:1][CH:2]1OC(C)=C(F)[CH2:3]1 (addition): broken O1-H4; formed O1-C2, H4-C3; reaction energy -4.2 ± 0.9 kcal/mol

C=NC(CC)=[NH:2].C=c1ooc(=S)c1=[CH2:1] → C=N/C(CC)=[NH+:2]\[CH2:1]C1=C([S-])OOC1=C (addition): formed C1-N2; reaction energy -8.6 ± 1.0 kcal/mol

C=c1ooc(=S)[c:1]1=[CH2:2].CCC(N=[CH2:3])=[NH:4] → C=C1OOC(=S)[C:1]12[CH2:2][CH2:3]N=C(CC)[NH:4]2 ([4+2] cycloaddition): formed C1-N4, C2-C3; reaction energy -42.6 ± 1.0 kcal/mol

C[SiH2][C@H](B(C)N)[CH2:1][C@@H:2](C)[OH:3] → C[SiH2]C(B(C)N)/[CH:1]=[CH:2]/C.[OH2:3] (loss of water): broken C1-H4, C2-O3; formed O3-H4; reaction energy 11.7 ± 0.7 kcal/mol

C[SiH2][C@@H](C[C@@H:1]([CH3:2])[OH:3])B(C)N → C[SiH2]C(C[CH:1]=[CH2:2])B(C)N.[OH2:3] (loss of water): broken C1-O3, C2-H4; formed O3-H4; reaction energy 16.6 ± 0.7 kcal/mol

CB(N)[C@H](C[C@@H:2](C)[OH:3])[SiH2:1]C → CB(N)[C@H](C[CH2:2]C)[Si@@H:1](C)[OH:3] (rearrangement): broken Si1-H4, C2-O3; formed Si1-O3, C2-H4; reaction energy -39.7 ± 0.7 kcal/mol

C[SiH2][C@@H](C[C@@H:1]([CH3:2])[OH:3])B(C)N → C[SiH2]C(C[CH:1]=[O:3])B(C)N.[CH4:2] (loss of methane): broken C1-C2, O3-H4; formed C2-H4; reaction energy 11.4 ± 0.7 kcal/mol

C=CC#C[C:2](C#[CH:1])(SC)[S:3][CH3:4] → C=CC#C[C:2](=C=[CH2:1])SC.[S:3]=[CH2:4] (fragmentation): broken C2-S3, C4-H5; formed C1-H5; reaction energy 18.6 ± 0.8 kcal/mol

C#C[C:1](C#[C:2]C=C)(SC)[S:3][CH3:4] → C#C[C:1](=C=[CH:2]C=C)SC.[S:3]=[CH2:4] (fragmentation): broken C1-S3, C4-H5; formed C2-H5; reaction energy 18.8 ± 0.8 kcal/mol